Calculated relative energies of isomers, kJ/mol (gas phase, electronic energies; best shapes found; machine-learned potential, ±1.4 kJ/mol)

C=C1NC/C(=C/NO)S1 < ON/C=C1/CN[C]CS1 < C#CNC/C(S)=C/NO
0, 131, 157

CC1=C[C@H](O)[C@H](O)C1 < C=C1C[C@H](O)[C@H](O)C1 < C[C@H]1CO[C@@H](C=O)C1 < CC1(C)CC(O)=CO1 < C=C(C)CC(O)C=O < C=C(C)C/C(O)=C\O < C=C(C)C[C@H]1O[C@@H]1O
0, 15, 16, 28, 40, 76, 109